Calculated reaction energies (gas phase, electronic energies; relative to separate molecules; products apart, ions in contact; closed-shell steps only; ±0.6 kcal/mol)

**C=C(O)C(=O)S.NNC(=O)O**
- C=C(O)C(O)(S)OC(=O)NN: reaction energy 5 kcal/mol
- NNC(O)(O)CC(=O)C(=O)S: reaction energy 1 kcal/mol
- CC(=O)C(=O)S.[NH3+]/N=C(\[O-])O: reaction energy 14 kcal/mol

---

**CC#CC/C(OO)=[O+]\COC**
- C=O.CC#CC/C(OO)=[O+]\C: reaction energy 7 kcal/mol

---

**BC(Cl)=C(C)C**
- CC(C)=CBCl: reaction energy -40 kcal/mol

---

**C=NN(Cl)OCCF**
- FCCO/N=N/CCl: reaction energy -34 kcal/mol
- C/N=N\Cl.O=CCF: reaction energy -35 kcal/mol
- FCCOC/N=N/Cl: reaction energy -36 kcal/mol
- C=NN=O.FCCCl: reaction energy -12 kcal/mol
- C=CON(Cl)N=C.F: reaction energy 11 kcal/mol